Easiest reactions found, calculated (gas phase, electronic energies; reactants and products apart)

From C[C@@H](F)[C@@H]1C[C@@]1(Br)CCl
  CC(F)/C=C(/CCl)CBr   barrier 51.8 ± 2.1 kcal/mol   energy change -6.7 ± 0.6 kcal/mol
  C=C[C@@H]1C[C@@]1(Br)CCl.F   barrier 61.5 ± 0.6 kcal/mol   energy change 17.2 ± 0.6 kcal/mol
  Br.C[C@@H](F)[C@@H]1C/C1=C/Cl   barrier 64.9 ± 0.7 kcal/mol   energy change 29.1 ± 0.7 kcal/mol
  C[C@@H](F)[C@@H]1CC[C@]1(Cl)Br   barrier 66.2 ± 0.6 kcal/mol   energy change -3.8 ± 0.6 kcal/mol
  C/C=C1/CC1(Br)CCl.F   barrier 68.5 ± 0.6 kcal/mol   energy change 24.2 ± 0.6 kcal/mol
  C/C(=C(/Br)CCl)C(C)F   barrier 69.8 ± 0.7 kcal/mol   energy change -6.5 ± 0.6 kcal/mol
  CC(F)CC/C(Br)=C/Cl   barrier 72.7 ± 2.1 kcal/mol   energy change -5.2 ± 0.6 kcal/mol
  Br.C[C@@H](F)[C@@H]1C=C1CCl   barrier 73.3 ± 0.7 kcal/mol   energy change 43.6 ± 0.7 kcal/mol


From C=C[C@@]1(O)OC[C@@H](Cl)C1=O
  C=CC(=O)C(=O)C(Cl)CO   barrier 44.3 ± 0.7 kcal/mol   energy change 0.7 ± 0.7 kcal/mol
  C=C[C@@]12OC[C@@H](Cl)[C@]1(O)O2   barrier 51.5 ± 0.7 kcal/mol   energy change 13.7 ± 0.7 kcal/mol


From CC1(F)N/C1=C/S
  CC1=C(C=S)N1.F   barrier 51.2 ± 0.6 kcal/mol   energy change 33.8 ± 0.5 kcal/mol
  C[C@@]1(F)N[C@H]1C=S   barrier 51.4 ± 0.5 kcal/mol   energy change -13.7 ± 0.5 kcal/mol
  CC1=NC/1=C/S.F   barrier 54.4 ± 0.5 kcal/mol   energy change 16.1 ± 0.5 kcal/mol
  CC(F)[NH+]=C=C[S-]   barrier 63.8 ± 0.5 kcal/mol   energy change 5.1 ± 0.5 kcal/mol
  C=C1N/C1=C/S.F   barrier 64.9 ± 0.5 kcal/mol   energy change 24.7 ± 0.5 kcal/mol
  CC1=C(C(F)S)N1   barrier 76.2 ± 0.5 kcal/mol   energy change 28.8 ± 0.5 kcal/mol


From C=C(O)[C@@](C)(F)[C@H](C)CO
  C=C(O)C(=C)C(C)CO.F   barrier 44.9 ± 0.7 kcal/mol   energy change 16.2 ± 0.7 kcal/mol
  CC(=O)[C@@](C)(F)[C@H](C)CO   barrier 59.2 ± 0.7 kcal/mol   energy change -12.4 ± 0.7 kcal/mol
  C=C(O)/C(C)=C(/C)CO.F   barrier 65.9 ± 0.7 kcal/mol   energy change 13.6 ± 0.7 kcal/mol
  C[C@@H]1COC[C@@H](O)[C@@]1(C)F   barrier 76.4 ± 0.7 kcal/mol   energy change -10.4 ± 0.7 kcal/mol
  C[C@@H]1COC[C@H](O)[C@@]1(C)F   barrier 77.4 ± 0.8 kcal/mol   energy change -11.0 ± 0.7 kcal/mol
  C#C[C@@](C)(F)[C@H](C)CO.O   barrier 84.8 ± 0.7 kcal/mol   energy change 32.0 ± 0.7 kcal/mol
  C=C(O)C(C)(F)CC.C=O   barrier 94.7 ± 0.7 kcal/mol   energy change 17.6 ± 0.7 kcal/mol
  C=C=O.C[C@H](F)[C@H](C)CO   barrier 95.4 ± 0.7 kcal/mol   energy change 16.0 ± 0.7 kcal/mol


From C=C(O)NCl.CC(Br)CS
  C/C(O)=N\Cl.CC(Br)CS   barrier 27.9 ± 0.7 kcal/mol   energy change -18.1 ± 0.7 kcal/mol
  C[C@@H](Br)CSC[C@@H](O)NCl   barrier 62.8 ± 0.7 kcal/mol   energy change -19.6 ± 0.7 kcal/mol


From C=C(F)OC(CN)NC
  C/N=C/CN.CC(=O)F   barrier 18.8 ± 0.6 kcal/mol   energy change -10.7 ± 0.6 kcal/mol
  C/N=C/CN.C=C(O)F   barrier 26.6 ± 0.6 kcal/mol   energy change 14.4 ± 0.6 kcal/mol
  CNC(CN)CC(=O)F   barrier 29.6 ± 0.7 kcal/mol   energy change -25.8 ± 0.6 kcal/mol
  CC(=O)F.CN/C=C\N   barrier 31.6 ± 0.6 kcal/mol   energy change -8.7 ± 0.6 kcal/mol
  CC(=O)F.CN[C]CN   barrier 72.3 ± 0.6 kcal/mol   energy change 20.5 ± 0.6 kcal/mol
  CCC(=O)F.N=CCN   barrier 77.3 ± 0.6 kcal/mol   energy change -15.2 ± 0.6 kcal/mol
  C[C@@]1(F)CN[C@@H](CN)O1   barrier 89.0 ± 0.7 kcal/mol   energy change -26.4 ± 0.6 kcal/mol
  CN[C@@H]1O[C@@](C)(F)[C@@H]1N   barrier 92.0 ± 0.6 kcal/mol   energy change -10.4 ± 0.6 kcal/mol